Easiest computed reactions found for O=C1C=C(c2cccs2)C(=O)N1, by partner (gas phase, no zero-point energy; relative to separate molecules)

phosphaethene: O=C1NC(=O)[C@H]2CP[C@H]3C=CSC3=C12, barrier 7.8 ± 1.0 kcal/mol, ΔE -32.2 ± 1.0 kcal/mol
formonitrile oxide: O=C1NC(=O)[C@]2(c3cccs3)C=NO[C@H]12, barrier 13.8 ± 1.1 kcal/mol, ΔE -35.4 ± 1.1 kcal/mol
hydrogen bromide: O=C1C=C(c2cccs2)C(O)(Br)N1, barrier 18.5 ± 0.9 kcal/mol, ΔE +3.5 ± 0.9 kcal/mol
methylborane: CBC1C=CS/C1=C1/CC(=O)NC1=O, barrier 20.0 ± 1.0 kcal/mol, ΔE -20.1 ± 1.0 kcal/mol
phosphine: O=C1C/C(=C2/SC=CC2P)C(=O)N1, barrier 31.2 ± 2.2 kcal/mol, ΔE -8.9 ± 0.9 kcal/mol
hydrogen sulfide: O=C1C/C(=C2/SC=CC2S)C(=O)N1, barrier 34.9 ± 2.2 kcal/mol, ΔE -3.6 ± 0.9 kcal/mol